Calculated relative energies of isomers, kJ/mol (gas phase, electronic energies; best shapes found; from a machine-learned potential)

C=C1CC(=O)C(O)(CN)C1  0
C=C(C)CC(=O)/C(O)=C\N  26 ± 3
C=C(C)CC(=O)C(=O)CN  34 ± 3
C=C(C)C(C=O)C(=O)CN  47 ± 3

---

N#C[C@@]12C(=O)SC[C@@H]1N2Cl  0
N#C[C@@]1(Cl)C2=[S+]C[C@@H]1[N-]O2  296 ± 9
N#CC1=C2ON(Cl)C1CS2  397 ± 9